Lowest calculated barriers found (gas phase, no zero-point energy; products apart)

{"reactant": "OCC(O)O", "reactions_kcal_mol": [{"product": "O.O=CCO", "barrier": 45.9, "reaction_energy": 12.2, "error": 0.2, "type": "loss of water"}, {"product": "O.O/C=C\\O", "barrier": 71.0, "reaction_energy": 19.2, "error": 0.2, "type": "loss of water"}, {"product": "CC(=O)O.O", "barrier": 72.5, "reaction_energy": -15.4, "error": 0.3, "type": "loss of water"}, {"product": "O=C(O)CO.[H][H]", "barrier": 75.4, "reaction_energy": 10.8, "error": 0.2, "type": "loss of hydrogen"}, {"product": "O.OC1CO1", "barrier": 76.6, "reaction_energy": 30.5, "error": 0.2, "type": "loss of water"}, {"product": "C=C(O)O.O", "barrier": 85.9, "reaction_energy": 11.6, "error": 0.2, "type": "loss of water"}]}

---

{"reactant": "CC(=O)NCC(O)(O)Br", "reactions_kcal_mol": [{"product": "Br.CC(=O)NCC(=O)O", "barrier": 21.8, "reaction_energy": 1.1, "error": 0.7, "type": "loss of hydrogen bromide"}, {"product": "C/C(O)=N\\CC(O)(O)Br", "barrier": 50.0, "reaction_energy": 14.7, "error": 0.6, "type": "[1,3] hydrogen shift"}, {"product": "C=C(O)NCC(O)(O)Br", "barrier": 73.9, "reaction_energy": 28.4, "error": 0.6, "type": "[1,3] hydrogen shift"}]}

---

{"reactant": "C=C(SC)/C(O)=C/C", "reactions_kcal_mol": [{"product": "CSC1=C(O)C(C)C1", "barrier": 39.3, "reaction_energy": 5.5, "error": 0.6, "type": "ring closure (ring of 4)"}, {"product": "C=C=C(O)CC.C=S", "barrier": 57.9, "reaction_energy": 45.4, "error": 0.6}, {"product": "C=C(SC)C(=O)CC", "barrier": 66.1, "reaction_energy": -7.1, "error": 0.6, "type": "[1,3] hydrogen shift"}, {"product": "C=C1SC1(O)C(C)C", "barrier": 72.8, "reaction_energy": 5.1, "error": 0.6}, {"product": "C=[S+][C-](C)/C(O)=C/C", "barrier": 74.5, "reaction_energy": 30.7, "error": 2.1, "type": "[1,4] hydrogen shift"}, {"product": "C=C/C(O)=C(/C)SC", "barrier": 81.0, "reaction_energy": 1.1, "error": 0.6, "type": "[1,5] hydrogen shift"}]}